Computed barriers for different R in [R]C(C)=O with isoprene (addition) (electronic energies, gas phase; relative to separate molecules; lowest routes found)

R = vinyl: C=CC(=C)C.C=CC(C)=O → C=CC(=C)CC(C)(O)C=C

| R | barrier (kcal/mol) | reaction energy (kcal/mol) |
|---|---|---|
| silyl | 30.0 ± 0.6 | -13.1 ± 0.6 |
| H | 31.0 ± 0.3 | -12.5 ± 0.3 |
| vinyl | 34.0 ± 0.4 | -8.1 ± 0.4 |
| chloro | 35.1 ± 0.7 | -7.1 ± 0.6 |
| methoxymethyl | 38.1 ± 0.4 | -11.5 ± 0.4 |